Isomers, calculated energies in kJ/mol (electronic energies, gas phase; best shapes found)

isomer,energy
C=C(NC)C(C)O,0
C/N=C(/C)C(C)O,5 ± 2
CN[C@@]1(C)O[C@@H]1C,44 ± 2
CN[C@@]1(O)C[C@H]1C,46 ± 2

isomer,energy
COC1=NSC(C)S1,0
COC1=NSCCS1,14 ± 2
CO/C(CC=S)=N/S,95 ± 2
C=CS/C(=N\S)OC,108 ± 2
CO[C@@]1(N=S)S[C@@H]1C,193 ± 9

isomer,energy
C#CCCC(N)=O,0
C=C=CCC(N)=O,1 ± 2
C=C(N)OC1=CC1,227 ± 2
CC1(N)OC12C=C2,236 ± 2

isomer,energy
C=C1OC(=O)OC1F,0
O=c1occ(CF)o1,25 ± 2
O=C1O[C]C(CF)O1,213 ± 2

isomer,energy
CCB(Br)/N=C(\O)C=N,0
CB(CBr)/N=C(\O)C=N,71 ± 3
CB(CBr)NC(O)=C=N,162 ± 3

isomer,energy
CC(=C=CC[SiH3])C=O,0
CC([SiH3])=C=CCC=O,17 ± 2
C/C(=C/O[SiH3])C1=CC1,37 ± 2
CC([SiH3])(C=O)C1=CC1,105 ± 2

isomer,energy
N=CCC1C=C1N,0
N=CCC1(N)C=C1,14 ± 2
C=CNC1C=C1N,18 ± 2

isomer,energy
N=C1SCC(Cl)C1=O,0
N#CC(=O)C(Cl)CS,32 ± 2
N#CC(=O)C(S)CCl,33 ± 2
N#C[C@@]1(O)SC[C@H]1Cl,48 ± 2
N#C/C(O)=C(\Cl)CS,53 ± 2
[O-]C1=C=[NH+]SCC1Cl,204 ± 2
N#C/C([O-])=C(\Cl)C[SH2+],233 ± 2

isomer,energy
C#CC1=CC=C=N1,0
C#CC1=C=CC=N1,9 ± 9
C#CC1=NC=C=C1,13 ± 9
C#Cc1cc#c[nH]1,70 ± 9

isomer,energy
N=C(ON)C(=O)C(O)O,0
N=C(ON)C(O)(O)C=O,4 ± 3
NO/C(N)=C(\O)OC=O,36 ± 3
N=C(ON)[C@@]1(O)O[C@H]1O,63 ± 3